Isomers, calculated energies in kcal/mol (gas phase, electronic energies; best shapes found; from a machine-learned potential)

C=C1[C@H](F)N=C[C@@]12CO2 < [C-]#[N+]C(F)C(C)=C=CO < CC1=C(F)N=C=C1CO < C=C1C(CO)=C=NC1F < CC1=C(C[O-])C#[N+]C1F
0.0, 18.7 ± 2.1, 43.8 ± 2.1, 48.3 ± 2.1, 70.0 ± 2.1

---

F[Si@H]1CO[SiH2][C@H](S)C12CC2 < O=C[SiH](F)C1(C[SiH2]S)CC1 < O=C[Si@H](F)C1([C@H]([SiH3])S)CC1
0.0, 17.8 ± 0.7, 45.4 ± 0.7

---

N#CC1=NCC(Cl)NC1 < N#CC1(CCl)N=CCN1 < N#C[C@]12CN1[C@@H](Cl)CN2 < N=C=C1CN=C(Cl)CN1
0.0, 4.0 ± 0.6, 22.4 ± 0.6, 28.2 ± 0.6

---

C/C=C\C(=O)C(C)(N)CC < C/C=C\[C@]1(O)N[C@@]1(C)CC < CC=C=C(O)C(C)(N)CC < CCC1=C([O-])C(C)(CC)[NH2+]1
0.0, 20.7 ± 0.7, 21.9 ± 0.7, 31.9 ± 0.7

---

OC[C-](Cl)c1ccc(C(F)(F)F)cc1 < [O-]CC(Cl)c1ccc(C(F)(F)F)cc1 < OCC(Cl)c1[c-]cc(C(F)(F)F)cc1 < FC(F)(F)c1ccc(OC[CH-]Cl)cc1 < O[CH-]C(Cl)c1ccc(C(F)(F)F)cc1
0.0, 2.6 ± 1.0, 13.2 ± 1.0, 30.6 ± 1.0, 36.3 ± 1.0

---

COC(=S)C(C)Cl < COC(C)C(=S)Cl < CO/C(C)=C(/S)Cl
0.0, 12.6 ± 0.5, 17.7 ± 0.5